Ring closure (ring of 5), calculated (electronic energies, gas phase; closed-shell steps only; machine-learned potential)

(barrier, reaction energy; kJ/mol)
- C/C=C/CC(=O)N=[N+]=[N-] → C/C=C/Cc1nnno1: 75 ± 3, 54 ± 3
- C=CC/C=C\CC(=O)N=[N+]=[N-] → C=CC/C=C\Cc1nnno1: 75 ± 3, 55 ± 3
- C/C=N/C(=O)ONC → CC1N=C([O-])O[NH+]1C: 77 ± 2, 43 ± 2
- CSC/C=C/CC(=O)N=[N+]=[N-] → CSC/C=C/Cc1nnno1: 85 ± 3, 59 ± 3
- CSC(=C=O)OC(C)=N → CSc1oc(C)[nH+]c1[O-]: 91 ± 3, -65 ± 3
- C=CSC(=C)C(=O)C1=CC1 → [O-]/C(C1=CC1)=C1/CCC=[S+]1: 175 ± 3, 23 ± 3
- C=NN(C)C(=C)NS → CN1[N-]CC/C1=[NH+]/S: 203 ± 2, 26 ± 2
- CC#COC(C)=C(C)C → CC1=[C-][O+]=C(C)C1(C)C: 215 ± 2, 58 ± 2
- CC1=C(C=O)C(F)C=C1 → CC1=C[C@H]2OC=C1[C@@H]2F: 304 ± 3, 287 ± 3